Loss of propene, calculated reaction energy and barrier (gas phase, electronic energies; products apart; closed-shell steps only)

reaction energy, barrier in kcal/mol
CCCC(N=O)C(C)C | C=CC.CCC/C=N/O | 9.8 ± 0.6 | 45.1 ± 0.7
C=C(C)C(C)(N)NC | C=CC.CNC(C)=N | 7.2 ± 0.6 | 79.7 ± 0.6
C=CCCN/C(C)=N/C | C=CC.C=N/C(C)=N/C | 29.0 ± 0.6 | 51.9 ± 0.6
C=C=CC(C)OCCC | C=C=CC(C)O.C=CC | 16.5 ± 0.4 | 72.5 ± 0.4
C=C(F)C(F)C(C)C | C=C(F)CF.C=CC | 28.6 ± 0.6 | 86.5 ± 2.1
C=NC(CC)(CCC)OC | C=CC.CC/C(=N/C)OC | 17.2 ± 0.7 | 55.0 ± 0.7